Computed activation energies (gas phase, no zero-point energy; relative to separate molecules; closed-shell steps only)

**C/C=C(\Cl)C#N.N/N=C1\O[SiH2]1**

| product | barrier (kJ/mol) |
|---|---|
| CCC(Cl)=C=N[SiH]1O/C1=N\N | 129 ± 3 |
| C=C[C@](Cl)(C#N)N(N)[C@@H]1O[SiH2]1 | 161 ± 3 |
| C[C@H](N/N=C1\O[SiH2]1)[C@H](Cl)C#N | 172 ± 3 |
| C/C=C(\Cl)C(=N)N/N=C1\O[SiH2]1 | 223 ± 3 |

**C=NSN(C)C.O[C@H]1C[C@@H]1Br**

| product | barrier (kJ/mol) |
|---|---|
| CN(C)SN1CC[C@H](O)[C@H]1Br | 288 ± 10 |

**COC(=O)c1cc(C(F)(F)F)[nH]n1**

| product | barrier (kJ/mol) |
|---|---|
| COC(=O)c1cc(C(F)(F)F)n[nH]1 | 218 ± 4 |
| COC(=O)C1=CC(C(F)(F)F)N=N1 | 245 ± 4 |
| C=O.O[C]c1cc(C(F)(F)F)[nH]n1 | 441 ± 4 |

**CC1=CC=C=C1.NC(CCl)NS**

| product | barrier (kJ/mol) |
|---|---|
| CC1=C[C@H]([NH2+][C@@H](CCl)NS)[C-]=C1 | 47 ± 9 |

**OCc1cc([SiH3])n[nH]1**

| product | barrier (kJ/mol) |
|---|---|
| OCc1cc([SiH3])[nH]n1 | 212 ± 2 |
| OCC1C=C([SiH3])N=N1 | 232 ± 2 |
| [SiH3]C1=NNC2(CO2)C1 | 293 ± 2 |
| C=O.[SiH3]c1cc[nH]n1 | 365 ± 2 |
| OCC1C=C2[SiH2]N2N1 | 413 ± 2 |

**C[Si](C)(C)c1cc(-c2ccc(F)cc2)n[nH]1**

| product | barrier (kJ/mol) |
|---|---|
| C[Si](C)(C)C1C=C(c2ccc(F)cc2)N=N1 | 221 ± 5 |

**O=C(O)c1cc[nH]n1**

| product | barrier (kJ/mol) |
|---|---|
| O=C(O)c1ccn[nH]1 | 221 ± 2 |
| O=C(O)C1=CCN=N1 | 241 ± 2 |
| O=C=O.c1cn[nH]c1 | 309 ± 2 |
| O=C(O)C1=N[NH2+][C-]=C1 | 392 ± 2 |

**FC1=C(Br)C1.NCC(=O)C=S**

| product | barrier (kJ/mol) |
|---|---|
| NCC(=O)[C@H](S)[C@@]1(F)C=C1Br | 52 ± 3 |
| NCC(=O)[C@H](S)[C@@]1(Br)C=C1F | 58 ± 3 |
| N/C=C(/C=S)O[C@]1(F)C[C@H]1Br | 96 ± 3 |